Calculated reactions, lowest barriers found (gas phase, no zero-point energy; relative to separate molecules; from a machine-learned potential)

reactant: C=P.CC(=O)c1ccc[nH]1
product: CC(=O)[C@]12C=C[C@H](CP1)N2
barrier: 14.0 ± 0.7 kcal/mol
reaction energy: -4.8 ± 0.7 kcal/mol

reactant: C=P.CC(=O)c1ccc[nH]1
product: C=C(OPC)c1ccc[nH]1
barrier: 23.9 ± 0.7 kcal/mol
reaction energy: -18.4 ± 0.7 kcal/mol

reactant: C=P.CC(=O)c1ccc[nH]1
product: CPC1C=CN=C1C(C)=O
barrier: 34.9 ± 0.7 kcal/mol
reaction energy: -9.9 ± 0.7 kcal/mol

reactant: C=P.CC(=O)c1ccc[nH]1
product: C=C(OCP)c1ccc[nH]1
barrier: 36.2 ± 0.7 kcal/mol
reaction energy: 3.1 ± 0.7 kcal/mol

reactant: C=P.CC(=O)c1ccc[nH]1
product: CC(=O)C1=NC=CC1CP
barrier: 43.0 ± 0.8 kcal/mol
reaction energy: -3.2 ± 0.7 kcal/mol

reactant: C=P.OCc1ccc[nH]1
product: OC[C@]12C=C[C@H](N1)PC2
barrier: 12.3 ± 0.6 kcal/mol
reaction energy: -13.8 ± 0.6 kcal/mol

reactant: C=P.OCc1ccc[nH]1
product: CPOCc1ccc[nH]1
barrier: 26.4 ± 0.6 kcal/mol
reaction energy: -35.8 ± 0.6 kcal/mol

reactant: C=P.OCc1ccc[nH]1
product: CPC1C=NC(CO)=C1
barrier: 31.0 ± 0.7 kcal/mol
reaction energy: -14.7 ± 0.6 kcal/mol

reactant: C=P.OCc1ccc[nH]1
product: CPC1C=CN=C1CO
barrier: 31.9 ± 0.6 kcal/mol
reaction energy: -17.7 ± 0.6 kcal/mol

reactant: C=P.OCc1ccc[nH]1
product: PCOCc1ccc[nH]1
barrier: 36.6 ± 0.6 kcal/mol
reaction energy: -14.0 ± 0.6 kcal/mol

reactant: C=P.Sc1ccc[nH]1
product: CPC1C=CNC1=S
barrier: 7.2 ± 0.6 kcal/mol
reaction energy: -28.1 ± 0.6 kcal/mol

reactant: C=P.Sc1ccc[nH]1
product: S[C@]12C=C[C@H](N1)PC2
barrier: 11.1 ± 0.7 kcal/mol
reaction energy: -12.5 ± 0.6 kcal/mol

reactant: C=P.Sc1ccc[nH]1
product: PCC1C=CNC1=S
barrier: 15.2 ± 0.6 kcal/mol
reaction energy: -22.6 ± 0.6 kcal/mol

reactant: C=P.Sc1ccc[nH]1
product: CPC1C=NC(S)=C1
barrier: 31.4 ± 0.6 kcal/mol
reaction energy: -14.9 ± 0.6 kcal/mol

reactant: C=P.Sc1ccc[nH]1
product: C=PC1(S)C=CCN1
barrier: 38.5 ± 0.6 kcal/mol
reaction energy: 1.1 ± 0.6 kcal/mol

reactant: C=P.O=C(O)c1ccc[nH]1
product: CPOC(=O)c1ccc[nH]1
barrier: 12.3 ± 0.7 kcal/mol
reaction energy: -33.3 ± 0.7 kcal/mol

reactant: C=P.O=C(O)c1ccc[nH]1
product: O=C(O)[C@]12C=C[C@H](N1)PC2
barrier: 14.2 ± 0.7 kcal/mol
reaction energy: -5.8 ± 0.7 kcal/mol

reactant: C=P.O=C(O)c1ccc[nH]1
product: O=C(OCP)c1ccc[nH]1
barrier: 27.6 ± 0.7 kcal/mol
reaction energy: -13.4 ± 0.7 kcal/mol

reactant: C=P.O=C(O)c1ccc[nH]1
product: OC1=C2NC=CC2CPO1
barrier: 30.7 ± 0.7 kcal/mol
reaction energy: 2.1 ± 0.7 kcal/mol

reactant: C=P.O=C(O)c1ccc[nH]1
product: CPC1C=NC(C(=O)O)=C1
barrier: 34.6 ± 0.7 kcal/mol
reaction energy: -8.2 ± 0.7 kcal/mol

reactant: CN(C)c1ccc[nH]1.P
product: CN(C)C1(P)C=CCN1
barrier: 34.1 ± 0.6 kcal/mol
reaction energy: 5.6 ± 0.6 kcal/mol

reactant: CN(C)c1ccc[nH]1.P
product: CN(C)C1=CC(P)CN1
barrier: 41.9 ± 0.7 kcal/mol
reaction energy: -4.4 ± 0.6 kcal/mol

reactant: CN(C)c1ccc[nH]1.P
product: CN(C)[C@H]1C=C[C@H](P)N1
barrier: 44.2 ± 0.6 kcal/mol
reaction energy: 2.4 ± 0.6 kcal/mol

reactant: CN(C)c1ccc[nH]1.P
product: CN(C)C1=CCC(P)N1
barrier: 49.7 ± 0.7 kcal/mol
reaction energy: -4.0 ± 0.6 kcal/mol

reactant: CN(C)c1ccc[nH]1.P
product: CN(C)[C@H]1NC=C[C@@H]1P
barrier: 52.7 ± 2.1 kcal/mol
reaction energy: -1.7 ± 0.7 kcal/mol

reactant: OCc1ccc[nH]1.P
product: OCC1(P)C=CCN1
barrier: 40.0 ± 0.6 kcal/mol
reaction energy: 3.4 ± 0.6 kcal/mol

reactant: OCc1ccc[nH]1.P
product: OC[C@H]1C=C[C@H](P)N1
barrier: 44.1 ± 0.6 kcal/mol
reaction energy: 2.9 ± 0.6 kcal/mol

reactant: OCc1ccc[nH]1.P
product: OCC1=CC(P)CN1
barrier: 48.7 ± 2.1 kcal/mol
reaction energy: 0.7 ± 0.6 kcal/mol

reactant: CC(C)(C)c1ccc[nH]1.P
product: CC(C)(C)C1(P)C=CCN1
barrier: 41.6 ± 0.7 kcal/mol
reaction energy: 5.9 ± 0.7 kcal/mol

reactant: Oc1ccc[nH]1.P
product: OC1=CC(P)CN1
barrier: 44.9 ± 0.5 kcal/mol
reaction energy: -3.6 ± 0.5 kcal/mol

reactant: Oc1ccc[nH]1.P
product: OC1=CCC(P)N1
barrier: 50.5 ± 0.6 kcal/mol
reaction energy: -3.8 ± 0.5 kcal/mol

reactant: NCc1ccc[nH]1.P
product: NCC1(P)C=CCN1
barrier: 44.5 ± 0.6 kcal/mol
reaction energy: 5.0 ± 0.6 kcal/mol

reactant: NCc1ccc[nH]1.P
product: NC[C@H]1C=C[C@H](P)N1
barrier: 46.1 ± 0.6 kcal/mol
reaction energy: 6.7 ± 0.6 kcal/mol

reactant: NCc1ccc[nH]1.P
product: NCC1=CC(P)CN1
barrier: 50.2 ± 0.6 kcal/mol
reaction energy: -0.1 ± 0.6 kcal/mol

reactant: NCc1ccc[nH]1.P
product: NCC1(P)CC=CN1
barrier: 53.0 ± 0.6 kcal/mol
reaction energy: 1.5 ± 0.6 kcal/mol

reactant: NCc1ccc[nH]1.P
product: NCC1=CCC(P)N1
barrier: 53.1 ± 0.7 kcal/mol
reaction energy: 1.0 ± 0.6 kcal/mol

reactant: COc1ccc[nH]1.P
product: COC1(P)C=CCN1
barrier: 39.0 ± 0.6 kcal/mol
reaction energy: 2.1 ± 0.6 kcal/mol

reactant: COc1ccc[nH]1.P
product: CO[C@H]1NC=C[C@@H]1P
barrier: 51.8 ± 2.1 kcal/mol
reaction energy: -3.6 ± 0.6 kcal/mol

reactant: CP(C)c1ccc[nH]1.P
product: CP(C)C1(P)C=CCN1
barrier: 43.8 ± 0.7 kcal/mol
reaction energy: 7.0 ± 0.6 kcal/mol

reactant: CP(C)c1ccc[nH]1.P
product: CP(C)[C@H]1C=C[C@H](P)N1
barrier: 45.8 ± 0.7 kcal/mol
reaction energy: 8.3 ± 0.6 kcal/mol

reactant: CP(C)c1ccc[nH]1.P
product: CP(C)[C@H]1NC=C[C@@H]1P
barrier: 48.8 ± 0.7 kcal/mol
reaction energy: 4.1 ± 0.7 kcal/mol

reactant: CP(C)c1ccc[nH]1.P
product: CP(C)C1=CC(P)CN1
barrier: 49.5 ± 2.1 kcal/mol
reaction energy: 1.4 ± 0.6 kcal/mol

reactant: CP(C)c1ccc[nH]1.P
product: CP(C)C1(P)CC=CN1
barrier: 51.4 ± 0.6 kcal/mol
reaction energy: 4.0 ± 0.6 kcal/mol

reactant: CP(C)c1ccc[nH]1.P
product: CP(C)C1=CCC(P)N1
barrier: 52.6 ± 0.7 kcal/mol
reaction energy: 2.6 ± 0.6 kcal/mol

reactant: N#Cc1ccc(-c2ccc[nH]2)cc1.P
product: N=C(P)c1ccc(-c2ccc[nH]2)cc1
barrier: 52.0 ± 1.0 kcal/mol
reaction energy: -6.3 ± 1.0 kcal/mol